Calculated barriers for different R in [R]C(O)C(=O)CO (gas phase, no zero-point energy; products apart; closed-shell steps only; lowest routes found; ±2 kJ/mol)

R = fluoromethyl: O=C(CO)C(O)CF → C=O.OCCF.[C-]#[O+]

| R | barrier (kJ/mol) | reaction energy (kJ/mol) |
|---|---|---|
| methoxycarbonyl | 302 | +99 |
| difluoromethyl | 319 | +102 |
| oxiranyl | 321 | +112 |
| phenoxy | 327 | +111 |
| 4-methoxyphenyl | 328 | +123 |
| fluoromethyl | 336 | +111 |